Isomers, calculated energies in kcal/mol (gas phase, no zero-point energy; best shapes found; from a machine-learned potential, ±0.7 kcal/mol)

C[C@H]1NC[C@@](O)(F)S1 ≈ CC(S)NCC(=O)F < CC([S-])[NH2+]CC(=O)F < CC(S)N/C=C(/O)F
0.0, 0.0, 23.3, 24.4

CS(=O)CC(=O)/N=C\CCl < [CH2-][S+]1CC(=O)NC(CCl)O1 < CS(=O)C/C(O)=N/C=C/Cl < C[S+]1C=C([O-])NC(CCl)O1 < CS(=O)/C=C(O)\N=C/CCl < [CH2-][S+](O)CC(=O)/N=C\CCl
0.0, 7.0, 8.0, 8.8, 14.5, 29.2

O=C(CO)/N=C\Br < O=C/C(O)=N\CBr < O/C=C(O)\N=C/Br
0.0, 4.5, 12.8

C/C=C/c1ccc(B(O)O)cc1 < C=CCc1ccc(B(O)O)cc1 < OB(O)c1ccc(C2CC2)cc1 < C=C/C=C1/C=CC(B(O)O)=CC1 < OB(O)C12C=CC(=CCC1)C=C2 < OB(O)C1=CCC(C2CC2)=C=C1
0.0, 5.0, 9.3, 29.5, 66.4, 84.6